Calculated reactions and barriers (gas phase, no zero-point energy; products apart, ions in contact; closed-shell steps only)

CC[C@H](N)[C@]1(C)[CH:1]=N[CH2:2][O:3][NH:4]1>>CC[C@H](N)[C@](C)([CH2:1]N=[CH2:2])[N:4]=[O:3]
broken C2–O3, N4–H5; formed C1–H5
barrier 75.8 ± 0.8 kcal/mol, reaction energy 22.3 ± 0.8 kcal/mol

COC(O)(F)C([O:3][NH:2][CH3:1])=[NH:4]>>COC(O)(F)C(=[O:3])[NH2:4].[CH2:1]=[NH:2]
broken C1–H5, N2–O3; formed N4–H5
barrier 35.6 ± 0.7 kcal/mol, reaction energy -33.8 ± 0.7 kcal/mol

CNOC(=N)[C:1](OC)([OH:2])[F:3]>>CNOC(=N)[C:1](OC)=[O:2].[FH:3]
broken C1–F3, O2–H4; formed F3–H4
barrier 35.8 ± 0.7 kcal/mol, reaction energy 0.5 ± 0.7 kcal/mol

CNOC(=N)[C:1](F)([OH:2])[O:3]C>>CNOC(=N)[C:1](F)=[O:2].C[OH:3]
broken C1–O3, O2–H4; formed O3–H4
barrier 49.1 ± 0.7 kcal/mol, reaction energy 13.6 ± 0.7 kcal/mol

COC(O)(F)C(=N)[O:3][NH:2][CH3:1]>>COC(O)(F)C(=N)[OH:3].[CH2:1]=[NH:2]
broken C1–H4, N2–O3; formed O3–H4
barrier 55.8 ± 0.7 kcal/mol, reaction energy -15.6 ± 0.7 kcal/mol

CNOC(=[NH:1])[C:2](O)(F)[O:3][CH3:4]>>CNO/C([NH2:1])=[C:2](/O)F.[O:3]=[CH2:4]
broken C2–O3, C4–H5; formed N1–H5
barrier 71.5 ± 0.7 kcal/mol, reaction energy 37.7 ± 0.7 kcal/mol

OC[C:3](F)([S:2]C#[N:1])[NH2:4]>>C(=[NH:1])=[S:2].OC[C:3](F)=[NH:4]
broken S2–C3, N4–H5; formed N1–H5
barrier 20.6 ± 0.6 kcal/mol, reaction energy 6.2 ± 0.6 kcal/mol

N#CS[C:1](CO)([NH2:2])[F:3]>>N#CS[C:1](CO)=[NH:2].[FH:3]
broken C1–F3, N2–H4; formed F3–H4
barrier 50.6 ± 0.6 kcal/mol, reaction energy 11.4 ± 0.6 kcal/mol

NC(F)(C[OH:3])S[C:2]#[N:1]>>NC1(F)C[O:3][C:2](=[NH:1])S1
broken O3–H4; formed N1–H4, C2–O3
barrier 62.5 ± 0.6 kcal/mol, reaction energy -7.0 ± 0.6 kcal/mol

C[CH:1]=C=[N:2][C:3](Cl)(CCF)[CH3:4]>>C[CH2:1]C#[N:2].FCC[C:3](Cl)=[CH2:4]
broken N2–C3, C4–H5; formed C1–H5
barrier 40.4 ± 0.7 kcal/mol, reaction energy -3.9 ± 0.7 kcal/mol

C[CH:1]=C=N[C:2](C)(CCF)[Cl:3]>>C[C:1]#C/N=[C:2](\C)CCF.[ClH:3]
broken C1–H4, C2–Cl3; formed Cl3–H4
barrier 48.6 ± 0.7 kcal/mol, reaction energy 22.8 ± 0.7 kcal/mol

CC=C=NC(C)(Cl)[CH2:1][CH2:2][F:3]>>CC=C=NC(C)(Cl)[CH:1]=[CH2:2].[FH:3]
broken C1–H4, C2–F3; formed F3–H4
barrier 64.4 ± 0.7 kcal/mol, reaction energy 14.0 ± 0.7 kcal/mol

CC(Cl)(C[CH2:3][F:4])N=[C:2]=[CH:1]C>>C[C@]1(Cl)C[CH2:3][C@H:1](C)[C:2]([F:4])=N1
broken C3–F4; formed C1–C3, C2–F4
barrier 77.1 ± 0.8 kcal/mol, reaction energy -37.0 ± 0.7 kcal/mol

O=C=C[C:1]1([Br:2])OCCS1>>O=C=C[C:1]1=[S+]CCO1.[Br-:2]
broken C1–Br2
barrier 19.8 ± 0.6 kcal/mol, reaction energy 10.1 ± 0.6 kcal/mol

O=[C:1]=C[C:2]1(Br)OCC[S:3]1>>O=[C:1]1C=[C:2](Br)OCC[S:3]1
broken C2–S3; formed C1–S3
barrier 35.3 ± 0.6 kcal/mol, reaction energy -5.8 ± 0.6 kcal/mol

O=[C:1]=C[C:2]1(Br)OC[CH2:3][S:4]1>>O=[CH:1]/C=[C:2](/Br)OC[CH:3]=[S:4]
broken C2–S4, C3–H5; formed C1–H5
barrier 56.3 ± 0.7 kcal/mol, reaction energy 20.1 ± 0.6 kcal/mol

O=[C:1]=C[C:2]1(Br)SC[CH2:4][O:3]1>>O=[CH:1]/C=[C:2](/Br)SC[CH:4]=[O:3]
broken C2–O3, C4–H5; formed C1–H5
barrier 57.0 ± 0.6 kcal/mol, reaction energy 4.0 ± 0.6 kcal/mol

O=C=[CH:1][C:2]1(Br)OCC[S:3]1>>O=C=[C:1]=[C:2](Br)OCC[SH:3]
broken C1–H4, C2–S3; formed S3–H4
barrier 64.3 ± 2.1 kcal/mol, reaction energy 26.4 ± 0.6 kcal/mol

CO/N=[C:1](\[SH:2])[Br:3]>>CON=[C:1]=[S:2].[BrH:3]
broken C1–Br3, S2–H4; formed Br3–H4
barrier 53.2 ± 0.4 kcal/mol, reaction energy 16.7 ± 0.5 kcal/mol

Br/C(=N/[O:2][CH3:1])[SH:3]>>Br/C(=N/[OH:2])[S:3][CH3:1]
broken C1–O2, S3–H4; formed C1–S3, O2–H4
barrier 58.8 ± 0.5 kcal/mol, reaction energy -4.7 ± 0.4 kcal/mol

CC[C@H](O)[C@@H]([SH:1])[N:2]=O>>CC[C@H](O)[C@@H]([S-:1])[NH+:2]=O
broken S1–H3; formed N2–H3
barrier 26.9 ± 0.6 kcal/mol, reaction energy 10.7 ± 0.6 kcal/mol

CC[C@H:1]([OH:2])[C@@H:3](S)N=[O:4]>>CC[CH:1]=[O:2].S/[CH:3]=N/[OH:4]
broken C1–C3, O2–H5; formed O4–H5
barrier 30.6 ± 0.6 kcal/mol, reaction energy 0.6 ± 0.6 kcal/mol

CC[C@H](O)[C@@H:1](S)N=[O:2]>>CCC(O)/[C:1](S)=N\[OH:2]
broken C1–H3; formed O2–H3
barrier 60.9 ± 0.6 kcal/mol, reaction energy -16.0 ± 0.6 kcal/mol

C[CH2:1][C@@H:2]([C@@H](S)N=O)[OH:3]>>C/[CH:1]=[CH:2]/C(S)N=O.[OH2:3]
broken C1–H4, C2–O3; formed O3–H4
barrier 74.3 ± 0.6 kcal/mol, reaction energy 13.8 ± 0.6 kcal/mol

C[CH2:1][C@@H:2]([C@@H](S)N=O)[OH:3]>>C/[CH:1]=[CH:2]\C(S)N=O.[OH2:3]
broken C1–H4, C2–O3; formed O3–H4
barrier 79.0 ± 0.6 kcal/mol, reaction energy 15.0 ± 0.6 kcal/mol

C/[CH:1]=[N:2]/OC[CH:3](C)C#[N:4]>>C[CH:1]1[NH:2]OC[C:3](C)=C=[N:4]1
broken C3–H5; formed C1–N4, N2–H5
barrier 59.1 ± 0.6 kcal/mol, reaction energy 42.3 ± 0.6 kcal/mol

CC(C#N)CO/[N:2]=C/[CH3:1]>>CC(C#N)CO[NH:2]C=[CH2:1]
broken C1–H3; formed N2–H3
barrier 71.3 ± 0.6 kcal/mol, reaction energy 14.8 ± 0.6 kcal/mol